Lowest calculated barriers found (gas phase, no zero-point energy)

Start: C=NC1(N)NCC1=C=C=C=S

| product | barrier (kcal/mol) | reaction energy (kcal/mol) |
|---|---|---|
| C=N/C(N)=[NH+]\CC#CC#C[S-] | 21.0 ± 0.8 | 3.7 ± 0.8 |
| C=N/C(N)=[NH+]/CC#CC#C[S-] | 21.6 ± 0.8 | -0.1 ± 0.8 |
| N/C1=N/CC(=C=S)C#CCN1 | 23.4 ± 0.8 | -14.8 ± 0.8 |
| C=NC(N)(C#CC#C[S-])[NH+]=C | 45.1 ± 2.2 | 25.1 ± 0.8 |
| C=NC(=N)C(=C=C=C=S)CN | 47.2 ± 0.8 | -15.2 ± 0.8 |